Calculated reactions (gas phase, electronic energies; from a machine-learned potential, ±3 kJ/mol)

{
 "reactant": "CCC(C)(N=O)/N=N/C",
 "reactions_kj_mol": [
  {
   "product": "C=C(CC)/N=N/C.N=O",
   "barrier": 192
  },
  {
   "product": "C/N=N/C(C)=N\\O.C=C",
   "barrier": 195,
   "type": "loss of ethylene"
  },
  {
   "product": "C=NNC(C)(CC)N=O",
   "barrier": 269,
   "type": "[1,3] hydrogen shift"
  }
 ]
}